Computed reactant, transition state and product (gas phase, electronic energies; ±2 kJ/mol)

CCCC/N=C(\C)N → CCCCNC(C)=N ([1,3] hydrogen shift)

Reactant (Å):
C -1.4 -2.1 -2.3
C -1.6 -1.4 -1.0
C -0.2 -0.9 -0.4
C -0.4 -0.2 0.9
N 0.9 0.1 1.5
C 1.4 1.3 1.4
C 0.7 2.4 0.7
N 2.6 1.6 2.0
H -0.8 -3.0 -2.2
H -2.4 -2.4 -2.7
H -0.9 -1.4 -3.0
H -2.0 -2.1 -0.3
H -2.2 -0.5 -1.1
H 0.4 -1.8 -0.3
H 0.3 -0.3 -1.1
H -0.9 -0.9 1.6
H -1.0 0.7 0.8
H -0.0 2.9 1.4
H 0.3 2.1 -0.2
H 1.5 3.2 0.5
H 3.1 0.8 2.4
H 3.2 2.2 1.6

Transition state (Å), 184 kJ/mol above it:
C -1.4 -2.2 -2.2
C -1.5 -1.5 -0.9
C -0.2 -1.0 -0.4
C -0.2 -0.2 0.9
N 1.1 0.3 1.3
C 1.4 1.6 1.3
C 0.8 2.7 0.6
N 2.5 1.6 2.1
H -0.8 -3.1 -2.1
H -2.4 -2.6 -2.5
H -1.1 -1.6 -3.0
H -1.9 -2.2 -0.1
H -2.2 -0.7 -0.9
H 0.5 -1.8 -0.3
H 0.3 -0.3 -1.2
H -0.6 -0.9 1.7
H -0.9 0.6 0.8
H 0.0 3.1 1.2
H 0.3 2.3 -0.4
H 1.5 3.4 0.3
H 2.1 0.3 2.1
H 3.2 2.3 2.0

Product (Å), at -1 kJ/mol:
C -1.1 -2.0 -2.2
C -1.4 -1.4 -0.9
C -0.1 -0.9 -0.2
C -0.4 -0.2 1.1
N 0.8 0.3 1.7
C 1.5 1.4 1.3
C 0.6 2.5 0.7
N 2.8 1.5 1.5
H -0.5 -2.9 -2.1
H -2.1 -2.4 -2.7
H -0.7 -1.4 -2.9
H -1.9 -2.1 -0.2
H -2.1 -0.5 -1.0
H 0.6 -1.7 -0.1
H 0.4 -0.2 -0.9
H -0.8 -0.9 1.8
H -1.1 0.6 1.0
H -0.2 2.8 1.3
H 0.2 2.2 -0.3
H 1.2 3.4 0.5
H 1.5 -0.4 2.1
H 3.1 2.4 1.1

Changing bonds at start, saddle and product (Å; atoms numbered as listed): N8–H21 1.01, 1.36, 2.36; N5–H21 2.40, 1.34, 1.01


CC1(F)NN1C(=N)/N=C\Cl → CC1(F)[N-]N1C(N)=[N+]=CCl ([1,4] hydrogen shift)

Reactant (Å):
C -0.3 -0.5 1.6
C -0.4 1.0 1.2
F -1.5 1.6 1.8
N 0.7 1.8 1.0
N -0.2 1.4 -0.1
C 0.4 0.5 -1.0
N 1.6 0.3 -1.0
N -0.5 0.1 -2.0
C -0.9 -1.1 -2.2
Cl -0.3 -2.5 -1.3
H -1.3 -1.0 1.4
H 0.5 -1.0 1.2
H -0.2 -0.5 2.7
H 1.6 1.2 1.0
H 1.9 -0.3 -1.8
H -1.6 -1.3 -3.0

Transition state (Å), 123 kJ/mol above it:
C -0.5 -0.4 1.8
C -0.5 1.0 1.3
F -1.5 1.7 2.0
N 0.7 1.7 1.0
N -0.3 1.4 -0.1
C 0.3 0.6 -1.0
N 1.5 0.4 -0.8
N -0.5 0.1 -2.0
C -0.6 -1.1 -2.4
Cl 0.0 -2.5 -1.5
H -1.5 -0.8 1.6
H 0.2 -1.0 1.2
H -0.3 -0.5 2.8
H 1.7 0.8 0.2
H 2.1 -0.2 -1.4
H -1.2 -1.4 -3.2

Product (Å), at +76 kJ/mol:
C -1.5 0.1 2.2
C -0.7 1.0 1.3
F -1.4 2.1 0.9
N 0.7 1.2 1.5
N 0.2 0.5 0.4
C 0.6 -0.0 -0.7
N 2.0 0.2 -1.0
N -0.3 -0.6 -1.5
C -0.2 -1.2 -2.6
Cl 1.3 -1.5 -3.5
H -2.4 -0.2 1.7
H -0.9 -0.8 2.5
H -1.7 0.6 3.1
H 2.5 0.5 -0.2
H 2.4 -0.6 -1.5
H -1.1 -1.6 -3.1

Changing bonds at start, saddle and product (Å; atoms numbered as listed): N4–H14 1.02, 1.55, 2.56; N7–H14 2.17, 1.13, 1.01


C=C=C(CO)C(=O)F → C=O.CC#CC(=O)F (loss of formaldehyde)

Reactant (Å):
C 0.8 -0.2 2.1
C 0.5 -0.0 0.9
C 0.1 0.1 -0.4
C -1.2 -0.3 -0.9
O -2.1 -0.9 0.0
C 1.0 0.7 -1.4
O 0.8 0.9 -2.5
F 2.2 1.1 -0.8
H 1.2 -1.1 2.5
H 0.5 0.6 2.8
H -1.7 0.6 -1.4
H -1.1 -1.0 -1.7
H -1.6 -0.9 0.9

Transition state (Å), 194 kJ/mol above it:
C 0.1 -0.4 2.0
C 0.7 0.1 0.8
C 0.6 0.3 -0.4
C -1.2 -0.3 -0.8
O -1.8 -0.8 0.2
C 1.2 0.8 -1.6
O 0.8 0.9 -2.7
F 2.5 1.3 -1.3
H 0.5 -1.4 2.3
H -0.2 0.3 2.7
H -1.5 0.6 -1.2
H -0.9 -1.0 -1.5
H -1.0 -0.7 1.3

Product (Å), at +69 kJ/mol:
C 0.0 -0.5 2.1
C 0.6 0.0 0.9
C 1.1 0.5 -0.1
C -1.8 -0.5 -1.2
O -2.3 -0.9 -0.2
C 1.6 0.9 -1.4
O 1.0 0.9 -2.4
F 2.8 1.4 -1.4
H 0.6 -1.3 2.5
H -0.0 0.3 2.8
H -1.9 0.6 -1.5
H -1.2 -1.1 -1.9
H -1.0 -0.8 1.9

Bond lengths, start to saddle to product (Å; atoms in order): C3–C4 1.51, 1.93, 3.24; O5–H13 0.96, 1.36, 2.47; C1–H13 2.76, 1.26, 1.09